Calculated reactions, lowest barriers found (gas phase, electronic energies; relative to separate molecules; ±0.9 kcal/mol)

{
  "reactant": "C1=CP2CN2C1.CC(N)(O)C#N",
  "reactions_kcal_mol": [
    {
      "product": "C[C@](N)(O)/C=N/[C@@H]1C=CN2CP12",
      "barrier": 41.6,
      "reaction_energy": -5.8,
      "type": "addition"
    },
    {
      "product": "C[C@](O)(C#N)N[C@@H]1CN2CP2C1",
      "barrier": 51.3,
      "reaction_energy": -14.4,
      "type": "addition"
    }
  ]
}